Addition: 15 computed examples (electronic energies, gas phase; relative to separate molecules; closed-shell steps only; from a machine-learned potential)

reaction energy, barrier in kJ/mol
- Br.CC(=O)/C=C\B(O)O → CC(O)(Br)/C=C\B(O)O: -48 ± 3, 84 ± 3
- CBC(C)=C=O.N#CC1=NOO1 → CB(/N=C/C1=NOO1)C(C)=C=O: -171 ± 4, 90 ± 4
- C=CC(=C)OC.CC(=O)/C=C/CN → C=C[C@](C)(OC)[C@@H](/C=C\N)C(C)=O: -86 ± 4, 137 ± 4
- CC(=O)/C=C/c1ccc(C#N)cc1.CS → CSC(C)(O)/C=C/c1ccc(C#N)cc1: -34 ± 4, 149 ± 9
- C#N.C=CC(=O)C[SiH3] → C=C/C(=C\[SiH3])OC=N: +12 ± 2, 160 ± 2
- C=CC(=C)OC.CC(=O)/C=C/S → C=CC(C)(OC)OC(=C)/C=C/S: -13 ± 4, 164 ± 4
- Br.CC(=O)/C=C/Cl → CC(=O)C(Br)CCl: -80 ± 2, 183 ± 2
- C=CC(=C)OC.CC(=O)/C=C/[SiH3] → C=C=C(CC(C[SiH3])C(C)=O)OC: -22 ± 4, 184 ± 4
- C=CC(=O)COC(F)(F)F.P → O=C(CCP)COC(F)(F)F: -107 ± 3, 188 ± 3
- C=CC(=O)CCC(C)=O.C=CC=C → C=CCCO/C(C=C)=C\CC(C)=O: +2 ± 2, 193 ± 2
- O=c1oscc1O.SCC1C=NO1 → OC1=CSOC1(O)N1C=C(CS)O1: +64 ± 4, 196 ± 4
- CC(=O)/C=C/C(F)F.c1ccoc1 → C=C(/C=C/C(F)F)OC1C=COC1: +43 ± 4, 201 ± 4
- C=CC(=O)CS.C=COC → C=C=C(CS)OC(C)OC: +23 ± 3, 206 ± 3
- CC(=O)/C=C/c1ccc(F)cc1.CCO → C/C(O)=C/C(CCO)c1ccc(F)cc1: -23 ± 4, 209 ± 4
- CC(=O)/C=C/c1ccco1.[SiH4] → CC(=O)C([SiH3])Cc1ccco1: -107 ± 3, 239 ± 3